[R]CC(O)[Si](C)(C)C: calculated barriers against R (electronic energies, gas phase; products apart; closed-shell steps only; lowest routes found)

R = allyl: C=CCCC(O)[Si](C)(C)C → C=CCC.C[Si](C)(C)C=O

barrier, reaction energy (kcal/mol)
oxiranyl: 87 ± 2, 19 ± 1
4-chlorophenyl: 90 ± 1, 19 ± 1
phenyl: 90 ± 1, 20 ± 1
2-oxopropyl: 91 ± 1, 19 ± 1
allyl: 91 ± 1, 18 ± 1
ethynyl: 92 ± 1, 19 ± 1
2-hydroxyethyl: 92 ± 1, 20 ± 1